Computed barriers and reaction energies (gas phase, electronic energies; products apart, ions in contact; closed-shell steps only; machine-learned potential, ±0.9 kcal/mol)

C[C+:1](C[C:2](=O)[CH3:3])c1ccc(C(F)(F)F)cc1>>C[C:1](C[C:2]#[O+])(c1ccc(C(F)(F)F)cc1)[CH3:3]
broken C2–C3; formed C1–C3
Ea = 52.0 kcal/mol; ΔE -1.0 kcal/mol

CP(C)[C+:1](C)[CH2:2]Oc1ccccc1>>CP(C)[CH:1](C)/[CH:2]=[O+]/c1ccccc1
broken C2–H3; formed C1–H3
Ea = 24.7 kcal/mol; ΔE -0.5 kcal/mol

CP(C)[C+:2]([CH3:1])[CH2:3][O:4]c1ccccc1>>C[P+](C)=[C:2]=[CH2:3].c1ccc([O:4][CH3:1])cc1
broken C1–C2, C3–O4; formed C1–O4
Ea = 91.2 kcal/mol; ΔE +37.5 kcal/mol

COc1ccc(C[C:1](=[NH:2])[NH2:3])cc1>>COc1ccc(C[C:1]#[N:2])cc1.[NH3:3]
broken C1–N3, N2–H4; formed N3–H4
Ea = 66.1 kcal/mol; ΔE +10.7 kcal/mol

COc1c[cH:3]c(CC(=N)[NH2:1])c[cH:2]1>>COC1=C[CH:3]2C(=C[CH2:2]1)CC(=N)[NH:1]2
broken N1–H4; formed N1–C3, C2–H4
Ea = 89.5 kcal/mol; ΔE +22.0 kcal/mol

COc1ccc([CH2:1][C:2](=N)[NH2:3])cc1>>COc1ccc([CH3:1])cc1.N=[C:2]=[NH:3]
broken C1–C2, N3–H4; formed C1–H4
Ea = 100.7 kcal/mol; ΔE +23.0 kcal/mol